Computed reactions, easiest found (gas phase, no zero-point energy; products apart; closed-shell steps only)

reaction, barrier, reaction energy (kcal/mol)
C=C1C=C(Cl)SC1>>S=C(Cl)C=C1CC1  57.3 ± 0.6  +30.4 ± 0.5
C=C1C=C(Cl)SC1>>C=C1[CH-][S+]=C(Cl)C1  71.0 ± 0.6  +36.0 ± 2.1
C=C1C=C(Cl)SC1>>CC1=C=C(Cl)SC1  94.3 ± 0.5  +49.8 ± 0.5
C=C1C=C(Cl)SC1>>ClC12C=C(CS1)C2  94.5 ± 0.6  +76.6 ± 0.5
CCC(N)/C=C(\C)CN>>C=C(/C=C/CC)CN.N  53.6 ± 0.6  +12.6 ± 0.6
CCC(N)/C=C(\C)CN>>CC/C=C/C(C)(N)CN  70.0 ± 0.6  -1.4 ± 0.6
CCC(N)/C=C(\C)CN>>CCC([NH3+])/[C-]=C(\C)CN  70.8 ± 0.6  +69.4 ± 0.6
CCC(N)/C=C(\C)CN>>CC/C=C/C(C)=C/N.N  75.4 ± 0.7  +5.7 ± 0.6